Loss of formaldehyde, calculated barrier (electronic energies, gas phase; closed-shell steps only; ±3 kJ/mol)

barrier in kJ/mol
- CON(S)C(C)=C=N → C/C(C=N)=N/S.C=O: 97
- C#C[C@@](C)(N[C@H](C)N)OC → C=C=C(C)NC(C)N.C=O: 168
- COC(C)/C(F)=C(/C)C#N → C/C=C(\F)C(C)C#N.C=O: 223
- C=C(C)C1=NC1OC → C=C(C)C1C=N1.C=O: 234
- COC(=C=NSSC)C(C)C → C=O.CSSNC#CC(C)C: 253
- CC(C)(S)OC(Br)CO → C=O.CC(C)(S)OCBr: 351
- CC(=O)N(C)C=O → C=NC(C)=O.C=O: 379
- C=C(O)CC(=S)C(C)([SiH3])CO → C=C(O)CC(=S)C(C)[SiH3].C=O: 383
- CCOC(=O)C(N)CC → C=O.CCC(N)C(C)=O: 408
- C[C@@]1(CO)CCC[C@H](N)O1 → C=O.C[C@H]1CCC[C@H](N)O1: 433